Easiest reactions found, calculated (electronic energies, gas phase; reactants and products apart; closed-shell steps only)

From FC1=CC(C(F)F)C1
- C=C(F)/C=C\C(F)F: Ea = 37.4 ± 0.7 kcal/mol, ΔE = -5.5 ± 0.6 kcal/mol  (ring opening)
- C=C(F)/C=C/C(F)F: Ea = 38.9 ± 0.6 kcal/mol, ΔE = -8.0 ± 0.6 kcal/mol  (ring opening)
- F.F/C=C1/C=C(F)C1: Ea = 73.3 ± 0.6 kcal/mol, ΔE = 23.0 ± 0.6 kcal/mol  (loss of hydrogen fluoride)
- FC1=C[C@H](F)[C@@H](F)C1: Ea = 85.4 ± 0.6 kcal/mol, ΔE = -16.8 ± 0.6 kcal/mol
- FC1=CC(F)(F)CC1: Ea = 120.6 ± 0.8 kcal/mol, ΔE = -26.6 ± 0.6 kcal/mol

From OC/C(O)=C\Cl
- O=C(CO)CCl: Ea = 57.5 ± 0.4 kcal/mol, ΔE = -11.0 ± 0.4 kcal/mol  ([1,3] hydrogen shift)
- OC1(CCl)CO1: Ea = 66.5 ± 0.4 kcal/mol, ΔE = 6.7 ± 0.4 kcal/mol
- CO.O=C=CCl: Ea = 111.6 ± 0.4 kcal/mol, ΔE = 27.1 ± 0.4 kcal/mol  (loss of methanol)

From CN(C(Cl)=C=O)C1CO1
- C/N=C(\Cl)C(=O)CC=O: Ea = 39.8 ± 0.7 kcal/mol, ΔE = -45.6 ± 0.6 kcal/mol
- CN(CC=O)C(Cl)=C=O: Ea = 44.8 ± 0.6 kcal/mol, ΔE = -18.9 ± 0.6 kcal/mol
- C[N+]1=C(Cl)C(=O)C1C[O-]: Ea = 56.8 ± 2.1 kcal/mol, ΔE = 23.6 ± 0.6 kcal/mol
- CC(=O)N(C)C(Cl)=C=O: Ea = 60.4 ± 2.1 kcal/mol, ΔE = -43.0 ± 0.6 kcal/mol
- C=NC1CO1.OC#CCl: Ea = 70.1 ± 0.6 kcal/mol, ΔE = 47.0 ± 0.6 kcal/mol
- C/N=C/OCOC#CCl: Ea = 88.1 ± 0.7 kcal/mol, ΔE = 16.6 ± 0.6 kcal/mol

From N=C1CSNC[SiH2]1
- N=C1CS[NH2+]C[SiH-]1: Ea = 58.2 ± 0.5 kcal/mol, ΔE = 49.5 ± 0.5 kcal/mol  (hydrogen shift)
- CSNC[SiH2]C#N: Ea = 92.3 ± 0.5 kcal/mol, ΔE = -10.8 ± 0.5 kcal/mol

From C=CC1=C(O)CC1N
- C=C/C(=C\N)C(=C)O: Ea = 24.9 ± 0.6 kcal/mol, ΔE = -10.6 ± 0.6 kcal/mol  (ring opening)
- C/C=C1\C(=O)CC1N: Ea = 26.4 ± 0.6 kcal/mol, ΔE = -11.4 ± 0.6 kcal/mol  ([1,5] hydrogen shift)
- C=CC1=CCC1=O.N: Ea = 56.9 ± 0.6 kcal/mol, ΔE = 4.1 ± 0.6 kcal/mol  (loss of ammonia)
- C=C[C-]1C(O)=CC1[NH3+]: Ea = 60.1 ± 0.6 kcal/mol, ΔE = 50.4 ± 0.6 kcal/mol  ([1,3] hydrogen shift)
- C=CC(=C=O)C(C)N: Ea = 74.0 ± 0.6 kcal/mol, ΔE = -10.3 ± 0.6 kcal/mol
- C/C=C1/C(O)=CC1N: Ea = 79.9 ± 0.6 kcal/mol, ΔE = 2.2 ± 0.6 kcal/mol  ([1,5] hydrogen shift)

From C=C1PCCS1.CN(F)C(N)=O
- CN(F)C(=N)OC1(C)PCCS1: Ea = 45.5 ± 0.8 kcal/mol, ΔE = 5.4 ± 0.8 kcal/mol  (addition)
- CN(F)C(=O)NC1(C)PCCS1: Ea = 50.7 ± 0.9 kcal/mol, ΔE = -15.2 ± 0.8 kcal/mol  (addition)
- CN(F)C(=N)OCC1PCCS1: Ea = 57.8 ± 0.8 kcal/mol, ΔE = 4.9 ± 0.8 kcal/mol  (addition)
- C=C1SCCP1OC(N)N(C)F: Ea = 61.9 ± 0.8 kcal/mol, ΔE = -5.6 ± 0.8 kcal/mol  (addition)